Calculated reaction energies (gas phase, no zero-point energy; products apart; ±0.03 eV)

**CCC1(O)CSC1=C=C=O**
1. CC[C@@]12CS[C@]1(C=C=O)O2; reaction energy 0.32 eV
2. C=C(O)CC.O=C=C=C=S; reaction energy 0.17 eV
3. CCC12CSC1=C=C(O)O2; reaction energy 1.28 eV
4. CCC(=O)C(=C=C=O)SC; reaction energy -0.25 eV
5. CCC(O)(C=S)C=C=C=O; reaction energy 0.53 eV